Calculated reactions (electronic energies, gas phase; relative to separate molecules; closed-shell steps only)

C1=[C:4]=[CH:5]COC1.S/C([C-]1[CH:2]2O[S+:3]12)=[CH:1]/Cl → SC1=C2[C@H:2](O[S:3]2)[C@@H:5]2COCC=[C:4]2[C@H:1]1Cl (two become one): broken C2-S3; formed C1-C4, C2-C5; barrier 0.23 ± 0.04 eV, energy change -3.40 ± 0.04 eV

C1=[CH:4]COC[CH:5]=1.S/C(=C/Cl)[C-:1]1[CH:2]2O[S+:3]12 → S/C(=C/Cl)[C@@:1]1([C@H:5]2C#[C:4]COC2)[CH2:2]O[S:3]1 (two become one): broken C2-S3, C4-H6; formed C1-C5, C2-H6; barrier 2.20 ± 0.04 eV, energy change -0.29 ± 0.04 eV

CC(/C=[CH:1]/C)=[CH:2]/F → CC1=C[C@@H:1](C)[C@H:2]1F (ring closure (ring of 4)): formed C1-C2; barrier 2.26 ± 0.02 eV, energy change 0.36 ± 0.02 eV

CC(/C=C/[CH3:1])=[CH:2]/F → C/C(=C/C=[CH2:1])[CH2:2]F ([1,5] hydrogen shift): broken C1-H3; formed C2-H3; barrier 3.40 ± 0.02 eV, energy change 0.15 ± 0.02 eV

NOC(C[CH:2]=[CH2:1])C(=[CH2:3])[OH:4] → NO[C@@H]1C[C@@H:2]([CH3:1])[CH2:3]C1=[O:4] (rearrangement): broken O4-H5; formed C1-H5, C2-C3; barrier 1.88 ± 0.03 eV, energy change -1.11 ± 0.03 eV

NOC(C[CH:2]=[CH2:1])C(=[CH2:3])[OH:4] → NOC1C[CH2:2][CH2:1][CH2:3]C1=[O:4] (rearrangement): broken O4-H5; formed C1-C3, C2-H5; barrier 1.96 ± 0.03 eV, energy change -1.26 ± 0.03 eV

NO[CH:3](C(O)=[CH2:4])[CH2:2]C=[CH2:1] → NO/[CH:3]=C(/O)[CH2:4][CH2:1]C=[CH2:2] ([3,3] sigmatropic shift): broken C2-C3; formed C1-C4; barrier 2.00 ± 0.03 eV, energy change 0.21 ± 0.03 eV

NOC([CH2:2]C=[CH2:1])[C:3](O)=[CH2:4] → NO[C@@H]1[CH:2]=C[CH2:1][C@:3]1(O)[CH3:4] (rearrangement): broken C2-H5; formed C1-C3, C4-H5; barrier 3.22 ± 0.03 eV, energy change -0.66 ± 0.03 eV

C=C1C(F)[CH:3]=[CH:2]1.CCC(S)(S)[NH2:1] → C=C1[C@H](F)[C@H:3]([NH:1]C(S)(S)CC)[CH2:2]1 (addition): broken N1-H4; formed N1-C3, H4-C2; barrier 2.15 ± 0.04 eV, energy change -0.89 ± 0.04 eV

CCC(S)(S)[NH2:1].FC1C=C[C:3]1=[CH2:2] → CCC(S)(S)[NH:1][CH2:2][C@@H:3]1C=C[C@H]1F (addition): broken N1-H4; formed N1-C2, H4-C3; barrier 2.42 ± 0.04 eV, energy change -0.73 ± 0.04 eV